Calculated reactions, lowest barriers found (gas phase, no zero-point energy; products apart; closed-shell steps only; from a machine-learned potential)

reaction, barrier, reaction energy (kcal/mol)
C[C@@H]1[C@@H](F)[C@H](C)C1(C)C>>CC1=CC(C)C1(C)C.F  65.1 ± 0.7  17.5 ± 0.6
C[C@@H]1[C@@H](F)[C@H](C)C1(C)C>>C=C[C@@H](F)[C@H](C)C(C)C  67.5 ± 2.1  4.0 ± 0.6
C[C@@H]1[C@@H](F)[C@H](C)C1(C)C>>CCC(C)(C)/C(C)=C/F  85.6 ± 2.1  2.4 ± 0.6
C[C@@H]1[C@@H](F)[C@H](C)C1(C)C>>C=C(C)[C@@H](C)[C@H](F)CC  95.0 ± 0.6  -0.5 ± 0.6